Calculated relative energies of isomers, kJ/mol (gas phase, no zero-point energy; best shapes found; ±2 kJ/mol)

N=C[C@@H](Cl)O[C@H](O)F < F[C@H]1ON[C@@H](CCl)O1 < F[C@H]1ONC[C@@H](Cl)O1 < OC(F)ON/C=C/Cl
0, 105, 115, 157